Loss of hydrogen bromide, calculated (gas phase, no zero-point energy; products apart; from a machine-learned potential, ±0.7 kcal/mol)

reaction energy, barrier in kcal/mol
COP(=O)(OC)[C@@H]1CCC[C@H]1Br>>Br.COP(=O)(OC)C1C=CCC1  19.2  48.6
CO/C(CBr)=C(\F)CCCl>>Br.C=C(OC)/C(F)=C/CCl  13.6  43.4
C[C@@H](CO)[C@@](O)(Br)CF>>Br.CC(CO)/C(O)=C\F  26.6  43.0
CC[C@@](F)(Br)[C@@H](C)S>>Br.CC/C(F)=C(\C)S  19.9  50.4
CP(C)(=O)[C@@H]1CCC[C@H]1Br>>Br.CP(C)(=O)C1C=CCC1  20.6  54.4
C[C@@]([SiH3])(Br)[C@@H]1C=N1>>Br.C=C([SiH3])C1C=N1  20.5  41.4